Lowest calculated barriers found (electronic energies, gas phase; products apart; closed-shell steps only; from a machine-learned potential, ±1 kcal/mol)

# CC(=O)NCNC(=O)C(N)c1ccc(Cl)cc1
1. C.NC(C(=O)NCN=C=O)c1ccc(Cl)cc1; ΔE 21.2 kcal/mol; activation energy 89.2 kcal/mol  (loss of methane)
2. CC(=O)NCN=C=O.NCc1ccc(Cl)cc1; ΔE 24.2 kcal/mol; activation energy 93.2 kcal/mol

# CC(=O)CCNC(=O)C(N)C=O
1. CC(=O)CCN=C=O.N/C=C/O; ΔE 32.2 kcal/mol; activation energy 46.2 kcal/mol
2. CC(=O)CCNC(=O)[C@@H]1N[C@H]1O; ΔE 16.1 kcal/mol; activation energy 67.4 kcal/mol

# NC(CC(=O)O)C(=O)NCC(F)(F)F
1. N[C@@H]1CC(=O)O[C@@]1(O)NCC(F)(F)F; ΔE 16.6 kcal/mol; activation energy 45.8 kcal/mol
2. NC1CC(=O)N(CC(F)(F)F)C1=O.O; ΔE 8.6 kcal/mol; activation energy 60.0 kcal/mol  (loss of water)
3. O=C(O)C[C@@H]1N[C@@]1(O)NCC(F)(F)F; ΔE 39.8 kcal/mol; activation energy 66.3 kcal/mol
4. CC(N)C(=O)NCC(F)(F)F.O=C=O; ΔE -3.6 kcal/mol; activation energy 81.8 kcal/mol  (loss of carbon dioxide)